Calculated reactions and barriers (gas phase, electronic energies)

C1=C[N:3]2[C@@H]([C@@H:2]1[Br:1])[CH2:4]2 → C1=[CH:2]C([CH2:4][Br:1])[N:3]=C1 (rearrangement): broken Br1-C2, N3-C4; formed Br1-C4; barrier 149 ± 2 kJ/mol, energy change -91 ± 2 kJ/mol

C1=C[N:3]2C[C@@H:4]2[C@@H:2]1[Br:1] → C1=[CH:2][CH:4]([Br:1])C[N:3]=C1 (rearrangement): broken Br1-C2, N3-C4; formed Br1-C4; barrier 159 ± 2 kJ/mol, energy change -84 ± 2 kJ/mol

Br[C@@H:1]1C=C[N:2]2C[C@H:3]12 → Br[C:1]1=CC=[N:2]C[CH2:3]1 (rearrangement): broken C1-H4, N2-C3; formed C3-H4; barrier 209 ± 2 kJ/mol, energy change -82 ± 2 kJ/mol

Br[C@@H:1]1C=C[N:2]2[CH2:3][C@H:4]12 → Br/[CH:1]=C\C=[N:2]/[CH:4]=[CH2:3] (rearrangement): broken C1-C4, N2-C3; barrier 214 ± 9 kJ/mol, energy change +12 ± 2 kJ/mol

Br[C@@H]1[CH:1]=C[N:2]2[CH2:3][C@H:4]12 → BrC1[CH2:1]C=[N:2][CH:3]=[CH:4]1 (rearrangement): broken N2-C4, C3-H5; formed C1-H5; barrier 234 ± 2 kJ/mol, energy change -87 ± 2 kJ/mol

* * *

CC(CC[NH2:3])[C:2](N)=[CH2:1] → C[C@@H]1CC[NH:3][C@:2]1(N)[CH3:1] (rearrangement): broken N3-H4; formed C1-H4, C2-N3; barrier 227 ± 2 kJ/mol, energy change -49 ± 2 kJ/mol

CC(CCN)C(=[CH2:1])[NH2:2] → CC(CCN)C([CH3:1])=[NH:2] ([1,3] hydrogen shift): broken N2-H3; formed C1-H3; barrier 262 ± 2 kJ/mol, energy change -16 ± 2 kJ/mol

CC(CC[NH2:3])[C:2](N)=[CH2:1] → C[C@@H]1CC[NH:3][C@@:2]1(N)[CH3:1] (rearrangement): broken N3-H4; formed C1-H4, C2-N3; barrier 284 ± 2 kJ/mol, energy change -53 ± 2 kJ/mol

CC(CCN)C(=[CH2:1])[NH2:2] → CC(CCN)C(=[CH-:1])[NH3+:2] ([1,3] hydrogen shift): broken C1-H3; formed N2-H3; barrier 301 ± 2 kJ/mol, energy change +265 ± 2 kJ/mol